Easiest computed reactions found for CC(=N)CC#N, by partner (gas phase, electronic energies; relative to separate molecules; machine-learned potential, ±0.7 kcal/mol)

| partner | products | barrier (kcal/mol) | reaction energy (kcal/mol) |
|---|---|---|---|
| 1,3-butadiene | CC1(CC#N)CC=CCN1 | 29.2 | -31.8 |
| dimethylborane | CB(C)C(=N)CC(C)=N | 32.2 | -13.4 |
| 2-methoxybutadiene | C=CC(C)(N=C=CC(C)=N)OC | 36.8 | 6.2 |
| aniline | CC(=N)CC(=N)C1C=CC=CC1=N | 37.0 | 18.9 |
| dimethylamine | CN(C)C(C)(N)CC#N | 38.4 | -15.9 |